Computed barriers for different R in [R]CC(CO)CC(=O)O (loss of formaldehyde) (electronic energies, gas phase; products apart; closed-shell steps only; lowest routes found; machine-learned potential)

R = trifluoromethyl: O=C(O)CC(CO)CC(F)(F)F → C=O.O=C(O)CCCC(F)(F)F

R,barrier / kJ/mol,reaction energy / kJ/mol
dimethylphosphino,390 ± 3,+82 ± 3
methyl,396 ± 2,+83 ± 2
4-methylphenyl,400 ± 3,+84 ± 3
acetoxy,403 ± 2,+78 ± 2
trifluoromethyl,405 ± 4,+78 ± 4